Isomers by computed energy, kcal/mol (gas phase, no zero-point energy; best shapes found)

isomer,energy
CCC/C=C(/C)N(C=S)CC,0.0
C=C1C(CCC)SCN1CC,1.8 ± 0.8
CCCC1=[S+][CH-]N(CC)C1C,37.8 ± 0.8

---

isomer,energy
CC=C=C(Br)CN,0.0
CC(Br)C#CCN,1.1 ± 0.5
NCC#CCCBr,1.4 ± 0.5
CC(Br)/C=C1\CN1,6.7 ± 0.5
CC(Br)=C=[C-]C[NH3+],55.6 ± 0.5

---

isomer,energy
CCP(C)COC(C)=O,0.0
CCP1COC(C)(O)C1,5.7 ± 0.6
CC(=O)C(C)P(C)CO,12.3 ± 0.6
C=C(O)OCP(C)CC,27.5 ± 0.6

---

isomer,energy
CC1=CC(=O)CO1,0.0
C=C=CC(=O)CO,32.5 ± 0.3
C=CC1OCC1=O,36.3 ± 0.3
C#C/C=C(\O)CO,42.1 ± 0.3
C=C=CC1(O)CO1,55.9 ± 0.3
C=C1C=C([O-])C[OH+]1,67.1 ± 0.4

---

isomer,energy
C=C(C(=N)N(C)N)C(C)=O,0.0
C=C1C(N(C)N)=NC1(C)O,15.9 ± 0.7
C/C([O-])=C(\C)C(=N)[N+](C)=N,32.2 ± 2.1

---

isomer,energy
C#CC1CCCCS1,0.0
C#CC(=C)SCCC,16.9 ± 0.6
C#C[C-](C)/[S+]=C/CC,44.9 ± 0.6

---

isomer,energy
C#CC1=CNCC(O)=C1C,0.0
C#C/C(C=N)=C(\C)C(=C)O,14.3 ± 0.7
C#CC1=C(C)C2(O)CN2C1,17.2 ± 0.7
C#C/C(=C/NC)C(C)=C=O,17.6 ± 0.7

---

isomer,energy
C[C@@H]1[C@H]([SiH3])CO[C@H]1C,0.0
C=C([SiH3])[C@@H](C)[C@H](C)O,6.8 ± 0.6
C[C@@H]1O[C@@](C)([SiH3])[C@H]1C,14.9 ± 0.6

---

isomer,energy
O=C=NC(=O)C=C1CCC1,0.0
O=C=NC(=O)CC1=CCC1,5.6 ± 0.7
O=C=N/C(O)=C/[C@]12C[C@H]1C2,35.0 ± 0.7

---

isomer,energy
CC(=S)C(C#N)SC=O,0.0
C/C(=C/SC=O)SC#N,0.4 ± 0.6
CC(C#N)(C=S)SC=O,4.3 ± 0.6
CC1=CSC(OC#N)S1,6.0 ± 0.6